Calculated reaction path (electronic energies, gas phase; ±0.3 kcal/mol)

C/C=C/C=C=C(C)O → C/C(O)=C1/C=CC1C (ring closure (ring of 4))

18
reactant, positions in Å
C 0.3 1.5 -2.8
C 0.0 0.8 -1.6
C -1.1 0.2 -1.3
C -1.4 -0.6 -0.1
C -0.5 -0.9 0.9
C 0.4 -1.1 1.8
C 0.7 -0.3 3.0
O 1.1 -2.3 1.8
H -0.5 1.5 -3.5
H 1.2 1.1 -3.4
H 0.5 2.6 -2.6
H 0.8 0.7 -0.8
H -1.9 0.2 -2.0
H -2.4 -0.9 0.1
H 0.1 0.7 2.9
H 1.7 -0.0 3.0
H 0.5 -0.8 3.9
H 0.9 -2.8 1.1

18
transition state, 35.2 kcal/mol above the reactant
C 0.4 1.5 -1.7
C -0.7 1.0 -0.8
C -1.6 -0.0 -1.2
C -1.8 -0.9 -0.1
C -0.6 -0.6 0.6
C 0.5 -1.0 1.2
C 1.5 -0.1 1.9
O 0.8 -2.4 1.3
H 0.1 1.4 -2.8
H 1.3 0.9 -1.6
H 0.6 2.5 -1.6
H -0.9 1.5 0.1
H -2.0 -0.1 -2.2
H -2.6 -1.5 0.1
H 1.2 0.9 1.8
H 2.4 -0.2 1.3
H 1.7 -0.4 2.9
H 0.2 -2.9 0.9

18
product, -5.5 kcal/mol relative to the reactant
C 0.4 1.2 -1.6
C -0.7 0.7 -0.6
C -1.8 -0.2 -1.3
C -1.4 -1.2 -0.5
C -0.4 -0.5 0.2
C 0.5 -0.8 1.2
C 1.5 0.2 1.7
O 0.6 -2.0 1.8
H -0.0 1.9 -2.3
H 0.8 0.4 -2.1
H 1.2 1.7 -1.0
H -1.1 1.5 -0.1
H -2.5 -0.0 -2.0
H -1.8 -2.3 -0.4
H 1.4 1.2 1.2
H 2.5 -0.2 1.6
H 1.3 0.3 2.8
H -0.0 -2.6 1.4

Changing bonds at start, saddle and product (Å; atoms numbered as listed): C2–C5 3.00, 2.14, 1.54